Loss of water: 15 computed examples (gas phase, no zero-point energy; products apart, ions in contact; closed-shell steps only; machine-learned potential)

barrier, reaction energy in kcal/mol
CC[C@H](C)[C@@H](O)C(C)C | CC/C(C)=C\C(C)C.O | 74 ± 1 | 11 ± 1
O=CC1(O)CCNN1 | O.O=CC1=NNCC1 | 62 ± 1 | 2 ± 1
COPS[C@H](C)O[C@@H](C)O | C=COC(C)SPOC.O | 68 ± 1 | 23 ± 1
CNC(C)(C)SC(O)S | CNC(C)(C)SC=S.O | 41 ± 1 | 6 ± 1
OC1(O)CC2CC2=N1 | O.O=C1CC2CC2=N1 | 44 ± 1 | 6 ± 1
C=CC(C)(O)B(C)OC | C=C=C(C)B(C)OC.O | 72 ± 1 | 17 ± 1
CC1=C=NCCC1(C)O | C=C1CCN=C=C1C.O | 65 ± 1 | 11 ± 1
CCC1=NC(O)(CCl)NC1 | CCC1=NC(CCl)=NC1.O | 54 ± 1 | 8 ± 1
N[C@H]1C[C@@H](O)O/C1=N\F | NC1C=CO/C1=N\F.O | 80 ± 1 | 24 ± 1
C=CC/[O+]=C(\O)CCCO | C=CC/[O+]=C(\O)CC=C.O | 49 ± 1 | 10 ± 1
O=C1CNSCC1O | O.O=C1C=CSNC1 | 71 ± 1 | 13 ± 1
O=C(CC[SiH3])NCO | C=NC(=O)CC[SiH3].O | 60 ± 1 | 26 ± 1
CC[C@](O)(CN)[C@@H](C)C=O | C/C=C(\CN)C(C)C=O.O | 73 ± 1 | 17 ± 1
C[C@](O)(P)[C@@](C)(O)CF | C=C(CF)C(C)(O)P.O | 69 ± 1 | 18 ± 1
CCCO/C=C(\O)C=S | CCCOC=C=C=S.O | 93 ± 2 | 28 ± 1